[R]C(O)Cl (loss of hydrogen chloride): calculated barriers for 56 substituents R (electronic energies, gas phase; products apart; lowest routes found)

R = fluoromethyl: OC(Cl)CF → Cl.O=CCF

| R | barrier (kJ/mol) | reaction energy (kJ/mol) |
|---|---|---|
| 2-hydroxyethyl | 147 ± 2 | 43 ± 2 |
| methylthio | 96 ± 2 | 3 ± 2 |
| chloromethyl | 165 ± 1 | 55 ± 2 |
| dimethylphosphino | 123 ± 2 | 47 ± 2 |
| 2-furyl | 135 ± 2 | 27 ± 2 |
| 2-oxopropyl | 160 ± 2 | 63 ± 2 |
| isopropenyl | 127 ± 2 | 28 ± 2 |
| aminomethyl | 158 ± 2 | 62 ± 2 |
| 4-methylphenyl | 105 ± 3 | 25 ± 3 |
| fluoro | 153 ± 1 | 7 ± 1 |
| silyl | 161 ± 1 | 64 ± 1 |
| amino | 47 ± 1 | -12 ± 1 |
| oxiranyl | 153 ± 2 | 44 ± 2 |
| acetyl | 183 ± 2 | 63 ± 2 |
| carbamoyl | 182 ± 2 | 54 ± 2 |
| methoxymethyl | 157 ± 2 | 56 ± 2 |
| methoxy | 79 ± 1 | -15 ± 2 |
| trimethylsilyl | 149 ± 2 | 69 ± 2 |
| cyclopropyl | 114 ± 2 | 36 ± 2 |
| 4-chlorophenyl | 113 ± 3 | 27 ± 3 |
| 4-fluorophenyl | 110 ± 3 | 26 ± 3 |
| ethyl | 139 ± 2 | 47 ± 2 |
| hydroxymethyl | 157 ± 1 | 47 ± 1 |
| propynyl | 130 ± 2 | 36 ± 2 |
| acetoxy | 124 ± 2 | 31 ± 2 |
| H | 173 ± 1 | 62 ± 1 |
| cyclobutyl | 136 ± 2 | 50 ± 2 |
| isopropyl | 140 ± 2 | 49 ± 2 |
| methyl | 141 ± 1 | 48 ± 1 |
| dimethylamino | 24 ± 2 | -12 ± 2 |
| allyl | 150 ± 2 | 55 ± 2 |
| cyanomethyl | 168 ± 2 | 52 ± 2 |
| 4-cyanophenyl | 126 ± 3 | 31 ± 3 |
| carboxymethyl | 166 ± 2 | 62 ± 2 |
| vinyl | 121 ± 2 | 31 ± 1 |
| difluoromethyl | 194 ± 2 | 63 ± 2 |
| tert-butyl | 134 ± 2 | 47 ± 2 |
| trifluoromethoxy | 132 ± 2 | 1 ± 2 |
| cyano | 182 ± 2 | 47 ± 1 |
| 4-aminophenyl | 87 ± 3 | 21 ± 3 |
| methoxycarbonyl | 192 ± 2 | 67 ± 2 |
| 4-methoxyphenyl | 96 ± 3 | 23 ± 3 |
| dihydroxyboryl | 157 ± 2 | 57 ± 2 |
| formyl | 178 ± 1 | 65 ± 1 |
| benzyl | 149 ± 3 | 53 ± 3 |
| 4-(trifluoromethyl)phenyl | 123 ± 4 | 30 ± 4 |
| 4-pyridyl | 130 ± 3 | 33 ± 3 |
| propargyl | 157 ± 2 | 53 ± 2 |
| methylsulfinyl | 179 ± 2 | 56 ± 2 |
| phenyl | 110 ± 3 | 27 ± 3 |
| ethynyl | 145 ± 1 | 39 ± 1 |
| 2-thienyl | 101 ± 2 | 22 ± 2 |
| acetamido | 81 ± 2 | -1 ± 2 |
| bromo | 157 ± 1 | 13 ± 1 |
| mercapto | 115 ± 1 | 11 ± 1 |
| fluoromethyl | 164 ± 1 | 55 ± 1 |